Easiest reactions found, calculated (gas phase, electronic energies; products apart, ions in contact; closed-shell steps only)

product, barrier, reaction energy (eV)

C[C@@H]1CC(C)(C)[C@@H]1F
C/C=C\F.C=C(C)C	2.94 ± 0.09	+0.95 ± 0.02

* * *

CBC1=CC(N)S1
C[BH-]1[S+]=C1/C=C/N	0.40 ± 0.02	-0.59 ± 0.02
C#CBC.NC=S	2.84 ± 0.02	+0.86 ± 0.02

* * *

C=CCCC(OC)OC
C=CCCC=O.COC	3.32 ± 0.02	+0.48 ± 0.02
CC[C@@H]1CC[C@@H](OC)O1	3.67 ± 0.02	-1.14 ± 0.02
COC[C@@H]1CC[C@H]1OC	3.89 ± 0.09	+0.29 ± 0.02
C.C=CCCC(=O)OC	4.31 ± 0.02	-0.91 ± 0.02

* * *

OC1CCCCN1S
O=CCCCCNS	1.99 ± 0.03	+0.50 ± 0.02
OC1=NCCCC1.S	3.07 ± 0.09	-0.27 ± 0.02
C1=NCCCC1.OS	3.25 ± 0.02	+1.11 ± 0.02
O/C=C\CCCNS	3.50 ± 0.02	+0.89 ± 0.02
CCCCN(S)C=O	3.59 ± 0.02	-0.11 ± 0.02

* * *

CC(=O)OCC(=[OH+])OC(C)(C)C
C=C=O.CC(C)(C)OC(=[OH+])CO	3.06 ± 0.02	+1.84 ± 0.02
Cc1occ(OC(C)(C)C)[o+]1.O	3.79 ± 0.02	+1.08 ± 0.02

* * *

CCC1=C(OC)C(C)([SiH3])O1
CCC(=O)/C(OC)=C(/C)[SiH3]	1.09 ± 0.03	-1.28 ± 0.03
CC/C(O)=C(\OC)C(C)=[SiH2]	2.52 ± 0.03	+0.18 ± 0.03
CCC1=[O+][C@@](C)([SiH2-])[C@@H]1OC	2.54 ± 0.03	+2.18 ± 0.09